[R]C(C)Cl with cyanomethanide (hydrogen transfer between molecules): calculated barriers against R (gas phase, no zero-point energy; relative to the pair in contact; products in contact; lowest routes found; ±0.6 kcal/mol)

R = trifluoromethyl: CC(Cl)C(F)(F)F.[CH2-]C#N → CC#N.C[C-](Cl)C(F)(F)F

| R | barrier relative to R = H (kcal/mol) | reaction energy (kcal/mol) |
|---|---|---|
| ethynyl | -14.7 | -1.7 |
| trifluoromethyl | -13.2 | +2.0 |
| propynyl | -12.3 | +4.3 |
| methoxymethyl | -1.2 | +15.3 |
| H | 0.0 | +19.3 |
| methyl | +0.3 | +19.8 |
(R = H: 22.4 kcal/mol)